Easiest reactions found, calculated (electronic energies, gas phase; reactants and products apart; closed-shell steps only)

reaction, barrier, reaction energy (kcal/mol)
C[C@@](O)(Br)[C@H]1C[C@@H]1S >> Br.CC(=O)[C@H]1C[C@@H]1S  23.6 ± 0.6  +7.8 ± 0.6
C[C@@](O)(Br)[C@H]1C[C@@H]1S >> CC(O)(Br)CCC=S  61.5 ± 0.6  -6.0 ± 0.6
C[C@@](O)(Br)[C@H]1C[C@@H]1S >> C[C@@H](C=S)[C@](C)(O)Br  63.0 ± 0.6  -6.5 ± 0.6
C[C@@](O)(Br)[C@H]1C[C@@H]1S >> C=C(Br)[C@H]1C[C@@H]1S.O  77.4 ± 0.6  +19.5 ± 0.6
CNCNC1CCCO1 >> CNC/N=C/CCCO  51.4 ± 0.7  +7.2 ± 0.6
CNCNC1CCCO1 >> C=NC1CCCO1.CN  53.6 ± 0.6  +16.5 ± 0.6
CNCNC1CCCO1 >> C=NC.NC1CCCO1  61.8 ± 0.6  +14.8 ± 0.6
CNCNC1CCCO1 >> CNC/N=C\CCCO  63.4 ± 0.6  +13.3 ± 0.6
CNCNC1CCCO1 >> C=CCC(O)NCNC  88.9 ± 0.7  +5.9 ± 0.6
C=C1C[C@@H](CC)[C@H](O)CN1 >> C=C1CC(CC)=CCN1.O  75.7 ± 0.7  +12.8 ± 0.7
C=C1C[C@@H](CC)[C@H](O)CN1 >> C=C1[CH-][C@@H](CC)[C@H](O)C[NH2+]1  76.2 ± 0.7  +55.7 ± 0.7
C=C1C[C@@H](CC)[C@H](O)CN1 >> C=C(CCCC)NCC=O  90.5 ± 0.7  +13.3 ± 0.7
C=C1C[C@@H](CC)[C@H](O)CN1 >> C=NC(=C)CC(CC)CO  114.0 ± 0.7  +22.1 ± 0.7
CC1(BO)CC1.N=NC(N)(F)Cl >> CC1([BH-]([OH2+])/N=N\C(N)(F)Cl)CC1  29.1 ± 0.8  +13.4 ± 0.8
CC1(BO)CC1.N=NC(N)(F)Cl >> CC1CC1.N=NC(F)(Cl)NBO  37.6 ± 0.8  -19.7 ± 0.8
CC#C/C(=N\C)C(N)S >> CC#C/C(=N\C)C([NH3+])[S-]  28.1 ± 0.6  +16.9 ± 0.6
CC#C/C(=N\C)C(N)S >> CC#C/C(C=N)=N\C.S  40.1 ± 0.6  +17.6 ± 0.6
CC#C/C(=N\C)C(N)S >> C=NC(=C=CC)C(N)S  48.4 ± 0.6  +7.4 ± 0.6
CC#C/C(=N\C)C(N)S >> C=N/C(C#CC)=C\N.S  54.7 ± 2.1  +14.1 ± 0.6
C=N[C@@](C)(C(=C)F)[C@@H](C)CC >> C#N.CCC(C)/C(C)=C(/C)F  44.8 ± 0.8  -4.0 ± 0.8
C=N[C@@](C)(C(=C)F)[C@@H](C)CC >> C=C(F)/C(C)=N\C.C=CCC  54.5 ± 0.8  +20.2 ± 0.8
C=N[C@@](C)(C(=C)F)[C@@H](C)CC >> C=C(F)/C(C)=N/C.C=CCC  55.6 ± 0.8  +18.9 ± 0.8
C=N[C@@](C)(C(=C)F)[C@@H](C)CC >> C=CCC.C=N/C(C)=C(/C)F  55.8 ± 0.8  +19.6 ± 0.8
CCC(=O)C(C)(C)N=C=C=O >> C=C(C)C(=O)CC.N#CC=O  22.9 ± 0.8  -15.1 ± 0.8
CCC(=O)C(C)(C)N=C=C=O >> CCC(=O)C1=NC(C)(C)C1=O  62.8 ± 2.1  -26.5 ± 0.8
CO[C]C1=CC1(O)Br >> COC#C/C=C(\O)Br  6.7 ± 0.6  -51.2 ± 0.6
CO[C]C1=CC1(O)Br >> C=C([C]OC)C(=O)Br  37.5 ± 0.6  -43.8 ± 0.6